Lowest calculated barriers found (electronic energies, gas phase; products apart; closed-shell steps only)

product, barrier, reaction energy (kJ/mol)

Start: NO[C@H](F)[C@](N)(F)CCl
F.N=C(CCl)C(F)ON	195 ± 3	63 ± 3  (loss of hydrogen fluoride)
NO[C@H](F)[C@@](N)(Cl)CF	203 ± 3	19 ± 3
F.NO/C(F)=C(\N)CCl	208 ± 3	93 ± 3  (loss of hydrogen fluoride)
NO[C@H](F)C[C@](N)(F)Cl	297 ± 3	-10 ± 3
NO[C@H](F)[C@]([NH3+])(F)[CH-]Cl	327 ± 3	277 ± 3  ([1,3] hydrogen shift)
CCl.N=C(F)C(F)ON	387 ± 9	90 ± 3  (loss of chloromethane)

Start: CC(=O)CC(=O)O/N=C\CC#N
CC(=O)CC(=O)ON/C=C\C#N	156 ± 4	13 ± 4

Start: CS(=O)(=O)/C=N/OC(=O)CN
CS(=O)(=O)C#N.NCC(=O)O	172 ± 3	-103 ± 3
CS(=O)(O)=C=NOC(=O)CN	252 ± 3	195 ± 3  ([1,3] hydrogen shift)
C=S(=O)(O)/C=N/OC(=O)CN	278 ± 3	187 ± 3  ([1,3] hydrogen shift)

Start: N#CCC(=O)O/N=C\B(O)O
N#CC=C=O.O=[NH+]C=[B-](O)O	173 ± 3	142 ± 3
N#CCC(=O)OC(=N)B(O)O	202 ± 3	-140 ± 3

Start: CN(C)[Si](C)(C)O
C.CN(C)[Si](C)=O	253 ± 2	131 ± 2  (loss of methane)
CN1C[Si]1(C)C.O	362 ± 2	293 ± 2  (loss of water)
C=NC.C[SiH](C)O	366 ± 2	177 ± 2
C.C=[Si](O)N(C)C	369 ± 2	223 ± 2  (loss of methane)
C.CN1C[Si]1(C)O	381 ± 2	181 ± 2  (loss of methane)

Start: C#C/C(=N/C(C)(N)CC)OC
C=C=C=NC(C)(N)CC.C=O	220 ± 3	93 ± 3  (loss of formaldehyde)
C#CC(/N=C(/C)N)OC.C=C	250 ± 3	95 ± 3  (loss of ethylene)
C#C/C(=N/C(C)=C\C)OC.N	303 ± 3	71 ± 3  (loss of ammonia)
C#C/C(=N/C(=C)CC)OC.N	324 ± 3	83 ± 3  (loss of ammonia)
C#C/C=N/C(C)(N)CC.C=O	361 ± 3	72 ± 3  (loss of formaldehyde)
C.C#C/C(=N/C(=N)CC)OC	414 ± 9	51 ± 3  (loss of methane)

Start: C=C/C=N/OC(=O)CCC(C)=O
C=CC(N=O)C(=O)CCC(C)=O	330 ± 9	114 ± 4  ([1,3] shift of a group)
C=CCN=O.CC(=O)CC=C=O	347 ± 4	234 ± 4
CC(=O)CCC(=O)C/C=C/N=O	409 ± 4	84 ± 4  ([1,5] shift of a group)

Start: FCCC(F)c1ccco1
F.FC/C=C/c1ccco1	237 ± 3	44 ± 3  (loss of hydrogen fluoride)
C=CF.F/C=C1/CC=CO1	321 ± 3	200 ± 3
F[C@H]1C[C@H](F)C12C=CCO2	331 ± 3	97 ± 3
O=CC=C=CC(F)CCF	376 ± 3	135 ± 3